Addition, calculated (gas phase, no zero-point energy; relative to separate molecules; closed-shell steps only; machine-learned potential, ±4 kJ/mol)

reaction energy, barrier in kJ/mol
CPC(C)=C=O.C[Si]1(S)CCC1 | CP[C@H](C)C(=O)[C@@H]1C[Si@@](C)(S)C1 | -118 | 287
C=C/C=C/F.CC(C)C(=O)S | CC(/C=C/F)OC(=S)C(C)C | -49 | 123
C=CC(=S)C=S.C[C@H]1C(=S)[C@H]1Br | C=C[C@@](S)(C=S)SC1=C(Br)[C@H]1C | -15 | 108
CC(=S)C1CO1.O=C1C/C1=C/F | C[C@H](S[C@H](F)C1=CC1=O)[C@H]1CO1 | -111 | 104
C=C/C=C/F.CC(C)C(=O)S | C=CCC(F)OC(=S)C(C)C | -62 | 136
CC1=CNCO1.N/C=C1\OC1F | C[C@]1([C@]2(CN)O[C@H]2F)C=NCO1 | -177 | 143
C=CCC(=O)Cl.SC1CO1 | O=C(Cl)CCCSC1CO1 | -106 | 250
C/C=C/CCO.C[C@]1(Cl)O[C@@H]1Br | C[C@H](CCCO)C[C@]1(Cl)O[C@@H]1Br | -87 | 368
CC(=S)C(=N)S.N=C/C=C(\S)Cl | CC(=S)C(=S)NC(N)/C=C(\S)Cl | -107 | 48
CC1=NC(O)C1.N#C/C=[BH-]\C#[O+] | CC1=NC(OC(=O)BC=C=N)C1 | -49 | 64
C=C(N)BCN.CCC(N)(F)P1OS1 | CC[C@](F)(NC[C@@H](N)BCN)P1OS1 | -14 | 192
O=C1CSC1O.O=C[SiH3] | O=C[SiH2]O[C@H]1CS[C@H]1O | -175 | 119
CC1=C[SiH2]1.OC12CN1[SiH2]2 | C[C@H]1[SiH2][C@@H]1O[C@]12CN1[SiH2]2 | -51 | 219
C/N=C1/N=CC1=O.C/N=C\OCl | C=N[C@H](OCl)O[C@@H]1C=N/C1=N/C | -12 | 168
CC1=NOC1=O.NC=C=C(O)Cl | CC1=NOC1(O)/C(=C\N)C(=O)Cl | -223 | -15